Lowest calculated barriers found (gas phase, no zero-point energy; reactants and products apart; closed-shell steps only; machine-learned potential)

BC(C)OC=C.O/C(F)=C/S

| product | barrier (kcal/mol) | reaction energy (kcal/mol) |
|---|---|---|
| C/C=[O+]/C(C)[BH2-]F.O=C=CS | 11 ± 1 | -15 ± 1 |
| B[C@@H](C)OCC[C@](O)(F)C=S | 30 ± 1 | -26 ± 1 |

C[C@@H]1[C@@H]([SiH3])[C@@]1(F)Cl

| product | barrier (kcal/mol) | reaction energy (kcal/mol) |
|---|---|---|
| CC([SiH3])/C=C(/F)Cl | 60 ± 2 | -5 ± 1 |
| C/C(=C\[SiH3])C(F)Cl | 70 ± 1 | -9 ± 1 |

FCC1C=CCC1.O=[O+][O-]

| product | barrier (kcal/mol) | reaction energy (kcal/mol) |
|---|---|---|
| FC[C@@H]1CC[C@H]2OOO[C@@H]12 | 3 ± 1 | -60 ± 2 |
| OOOC1=CCCC1CF | 33 ± 2 | -46 ± 1 |

CCC1(C)C(=O)N1N

| product | barrier (kcal/mol) | reaction energy (kcal/mol) |
|---|---|---|
| CC/C(C)=C(/[O-])N=[NH2+] | 8 ± 1 | -4 ± 1 |

CC/C=C\PC

| product | barrier (kcal/mol) | reaction energy (kcal/mol) |
|---|---|---|
| CCC1CP1C | 51 ± 2 | -5 ± 1 |
| C.C/C=C/C=P | 72 ± 1 | 17 ± 1 |
| C.C=C/C=P/C | 72 ± 1 | 16 ± 1 |
| CCC/C=P\C | 75 ± 1 | 0 ± 1 |
| CPCC1CC1 | 86 ± 2 | 7 ± 1 |

CS(=O)(=O)C1C=CCC1.c1c[nH]cn1

| product | barrier (kcal/mol) | reaction energy (kcal/mol) |
|---|---|---|
| CS(=O)(=O)[C@@H]1CC[C@H]2[C@@H]1[C@@H]1C=N[C@H]2N1 | 39 ± 1 | -5 ± 1 |